[1,4] hydrogen shift, calculated (gas phase, no zero-point energy; closed-shell steps only; from a machine-learned potential)

(reaction energy; kJ/mol)
- Cc1c[nH]n(P)c1=O → CC1=C([O-])[N+](=P)NC1: 147 ± 9
- C=C(SCCC)C(S)CO → CC[CH-]/[S+]=C(\C)C(S)CO: 135 ± 3
- C=C(C=S)N(C)CCl → CC(=C/[S-])/[N+](C)=C/Cl: 71 ± 2
- CN=C=COCF → C/N=C\[CH-]/[O+]=C/F: 144 ± 9
- NC(=S)/C=C/N(P)S → NC(=S)C/C=[N+](/[PH-])S: 99 ± 2
- C=C(C=S)N(C)CCl → C=[N+](CCl)/C(C)=C\[S-]: 68 ± 3
- C=C(BC)N(O)C(=C)C#N → C=C(BC)/[N+]([O-])=C(/C)C#N: -31 ± 3
- CCC(C)CC(=S)ONC → CCC(C)CC(=[SH+])O[N-]C: 170 ± 3
- CNN1C(=C=O)CC[SiH]1S → C/N=[N+]1\C(=C\[O-])CC[SiH]1S: -10 ± 3
- CN(C)C1=C(O)CC[SiH2]1 → C[NH+](C)C1=C([O-])CC[SiH2]1: 42 ± 3
- C=C1SCC=C1P → CC1=[S+]CC=C1[PH-]: 135 ± 9
- C=NC(=O)C(=O)PN → C=N/C(O)=C(\[O-])P=[NH2+]: 65 ± 9